Calculated reactions, lowest barriers found (gas phase, no zero-point energy; relative to separate molecules; products apart, ions in contact; closed-shell steps only; from a machine-learned potential)

Start: CCCC1(S)CC1
1. CCCC(=S)CC; reaction energy -11 ± 1 kcal/mol   barrier 57 ± 1 kcal/mol
2. CCC1(S)CCC1; reaction energy -3 ± 1 kcal/mol   barrier 79 ± 2 kcal/mol
3. CCC=C1CC1.S; reaction energy +32 ± 1 kcal/mol   barrier 82 ± 1 kcal/mol
4. CCC.S=C1CC1; reaction energy +32 ± 1 kcal/mol   barrier 88 ± 1 kcal/mol
5. CCC(S)C1CC1; reaction energy +1 ± 1 kcal/mol   barrier 100 ± 1 kcal/mol
Start: C=C1NC1C#N.CONCN
1. CONCN[C@]1(C)N[C@H]1C#N; reaction energy -33 ± 1 kcal/mol   barrier 46 ± 1 kcal/mol
Start: NC#CCCCF
1. C=C=CN.C=CF; reaction energy +25 ± 1 kcal/mol   barrier 61 ± 1 kcal/mol
2. C=CCC#CN.F; reaction energy +15 ± 1 kcal/mol   barrier 65 ± 1 kcal/mol
3. N=C=CCCCF; reaction energy -11 ± 1 kcal/mol   barrier 76 ± 1 kcal/mol
4. NC(F)=C1CCC1; reaction energy -12 ± 1 kcal/mol   barrier 91 ± 1 kcal/mol
Start: CC1=C(N)C(C)N1
1. C/C=C(\N)C(C)=N; reaction energy -24 ± 1 kcal/mol   barrier 28 ± 1 kcal/mol
2. C=C1[NH2+]C(C)[C-]1N; reaction energy +49 ± 1 kcal/mol   barrier 77 ± 1 kcal/mol
3. CCNC(C)=C=N; reaction energy +4 ± 1 kcal/mol   barrier 93 ± 1 kcal/mol
Start: ON(N=S)C1=CNN1Br
1. N=C/C(=N/Br)N(O)N=S; reaction energy -37 ± 1 kcal/mol   barrier 14 ± 1 kcal/mol
2. Br.ON(N=S)C1=CN=N1; reaction energy +25 ± 1 kcal/mol   barrier 25 ± 1 kcal/mol
3. ON(N=S)C1=NNC1Br; reaction energy -28 ± 1 kcal/mol   barrier 32 ± 2 kcal/mol
4. ON(N=S)C1=[N+](Br)[N-]C1; reaction energy +18 ± 1 kcal/mol   barrier 49 ± 1 kcal/mol
Start: C1=CC2(CN2)O1.C=CP1CC1=O
1. O=C1CP1CCN1CC12C=CO2; reaction energy -21 ± 1 kcal/mol   barrier 48 ± 1 kcal/mol
Start: C=C=C(SS)/C(C)=C(/Cl)OC
1. C=CC(=S=S)/C(C)=C(/Cl)OC; reaction energy -13 ± 1 kcal/mol   barrier 22 ± 1 kcal/mol
2. C=C1C(SS)=C(C)C1(Cl)OC; reaction energy -10 ± 1 kcal/mol   barrier 35 ± 1 kcal/mol
3. C=C(C)/C(SS)=C(/C)C(=O)Cl; reaction energy -42 ± 1 kcal/mol   barrier 48 ± 1 kcal/mol
Start: CC1(O)C=C1.CCONCF
1. C[C@H](ONCF)[C@H]1C[C@@]1(C)O; reaction energy -49 ± 1 kcal/mol   barrier 69 ± 1 kcal/mol
Start: CC(F)BO.OC12[N+]#S1=C2[S-]
1. CC(F)B(O)S/N=C(/O)C=S; reaction energy -46 ± 1 kcal/mol   barrier 20 ± 1 kcal/mol
2. CC(F)B(O)N1SC(S)=C1O; reaction energy -43 ± 1 kcal/mol   barrier 34 ± 1 kcal/mol
3. CC(F)BOC(=S)/C(O)=N\S; reaction energy -12 ± 1 kcal/mol   barrier 45 ± 1 kcal/mol
Start: CC1=C[C@H](F)[C@@](C)(F)C1
1. CC1=CC(C)(F)C=C1.F; reaction energy +17 ± 1 kcal/mol   barrier 60 ± 1 kcal/mol
2. C=C1CC(C)=CC1F.F; reaction energy +18 ± 1 kcal/mol   barrier 61 ± 1 kcal/mol
3. CC1=CC(F)C(C)=C1.F; reaction energy +17 ± 1 kcal/mol   barrier 61 ± 1 kcal/mol
4. CC1=CC(F)=C(C)C1.F; reaction energy +13 ± 1 kcal/mol   barrier 65 ± 1 kcal/mol
5. CC1=C=CC(C)(F)C1.F; reaction energy +75 ± 1 kcal/mol   barrier 78 ± 1 kcal/mol
6. C=C(C)/C=C(/F)C(C)F; reaction energy +22 ± 1 kcal/mol   barrier 103 ± 1 kcal/mol
Start: C/C(=C/N)[C@@]1(Cl)C[C@@H](N)C1
1. C/C(C=N)=C(/Cl)CC(C)N; reaction energy -7 ± 1 kcal/mol   barrier 57 ± 1 kcal/mol
2. C/C(=C/N)C1=CC([NH3+])C1.[Cl-]; reaction energy +35 ± 1 kcal/mol   barrier 68 ± 1 kcal/mol
3. C[C@H](C=N)[C@@]1(Cl)C[C@@H](N)C1; reaction energy -1 ± 1 kcal/mol   barrier 70 ± 1 kcal/mol
4. C/C(=C/N)C(C)(Cl)CC=N; reaction energy -6 ± 1 kcal/mol   barrier 89 ± 1 kcal/mol
Start: C=N[C@]1(C)C[C@@]1(C)[C@H](C)CC
1. CCC(C)/C(C)=C/C(C)=N\C; reaction energy -11 ± 1 kcal/mol   barrier 50 ± 1 kcal/mol
2. C=C(C/C(C)=N/C)C(C)CC; reaction energy -8 ± 1 kcal/mol   barrier 51 ± 1 kcal/mol